Isomers, calculated energies in kcal/mol (gas phase, no zero-point energy; best shapes found; machine-learned potential)

CCC(C)(C=O)C(C)=O  0.0
C=C(O)C(C)(C=O)CC  10.6 ± 0.4
CC/C(C)=C(/O)CC=O  10.9 ± 0.4
CC[C@@]1(C)C(=O)C[C@@H]1O  11.7 ± 0.4
CC[C@H](C)[C@@H](O)C=C=O  15.7 ± 0.4
CC[C@@]1(C)C(O)=C[C@@H]1O  24.2 ± 0.4

CC(=N)/C(=C\O)COCO  0.0
C[C@@H]1N[C@@H]1COCOC=O  9.4 ± 0.7
C[C@@H]1N[C@]1(C=O)COCO  11.1 ± 0.7
C/C=[NH+]\C(=C/[O-])COCO  15.6 ± 0.7
C/C=[NH+]\C(=C\[O-])COCO  16.8 ± 0.7

CC1(C)CCCC1=O  0.0
C=CC(=O)C(C)(C)C  18.1 ± 0.3
C=C=C(O)C(C)(C)C  42.2 ± 0.3
CC(C)(C)C1(O)C=C1  60.0 ± 0.3

C/C=C(/NC)C(=O)OCS  0.0
C/C=C(/NC)[C@@]1(O)O[C@H]1S  24.9 ± 0.7
C=C/C(NC)=C(\O)OCS  28.9 ± 0.7